Lowest calculated barriers found (electronic energies, gas phase; ±4 kJ/mol)

{"reactant": "O=C(O)COP(=O)(O)OP(=O)(O)O", "reactions_kj_mol": [{"product": "O=C(O)COP(=O)([O-])O[P+](O)(O)O", "barrier": 46, "reaction_energy": 44, "type": "[1,5] hydrogen shift"}, {"product": "O=P(O)(O)OP1(=O)OCC(O)(O)O1", "barrier": 163, "reaction_energy": 52}, {"product": "O=C1COP(=O)(O)OP(O)(O)(O)O1", "barrier": 216, "reaction_energy": 82}]}